Lowest calculated barriers found (gas phase, no zero-point energy; products apart; closed-shell steps only; machine-learned potential)

{"reactant": "FC1C=CO1", "reactions_kcal_mol": [{"product": "O=C/C=C/F", "reaction_energy": -23, "barrier": 21, "error": 1, "type": "ring opening"}, {"product": "O=C/C=C\\F", "reaction_energy": -22, "barrier": 34, "error": 1, "type": "ring opening"}, {"product": "C#C.O=CF", "reaction_energy": 4, "barrier": 64, "error": 1, "type": "retro-[2+2] cycloaddition"}, {"product": "FC1=[O+][CH-]C1", "reaction_energy": 43, "barrier": 70, "error": 1, "type": "[1,2] hydrogen shift"}]}

* * *

{"reactant": "S=C1CC=NP1", "reactions_kcal_mol": [{"product": "C1=NP2SC2C1", "reaction_energy": -22, "barrier": 34, "error": 2}, {"product": "SC1=PN=CC1", "reaction_energy": -5, "barrier": 44, "error": 1, "type": "[1,3] hydrogen shift"}, {"product": "[S-]C1=P[NH+]=CC1", "reaction_energy": 3, "barrier": 50, "error": 1, "type": "[1,2] hydrogen shift"}, {"product": "Sc1ccn[pH]1", "reaction_energy": -7, "barrier": 55, "error": 1, "type": "[1,3] hydrogen shift"}, {"product": "[S-]C1=CC[N+]#[PH]1", "reaction_energy": 47, "barrier": 57, "error": 2, "type": "[1,2] hydrogen shift"}]}

* * *

{"reactant": "NC1=NCSC1N", "reactions_kcal_mol": [{"product": "N=C1NCSC1N", "reaction_energy": 8, "barrier": 55, "error": 1, "type": "[1,3] hydrogen shift"}, {"product": "N=C/C(N)=N\\CS", "reaction_energy": 21, "barrier": 58, "error": 1}, {"product": "C=NC(N)(N)C=S", "reaction_energy": 33, "barrier": 63, "error": 1}, {"product": "C=NC(N)C(N)=S", "reaction_energy": 14, "barrier": 65, "error": 1}, {"product": "N=CC1(N)NCS1", "reaction_energy": 30, "barrier": 72, "error": 1}, {"product": "N.Nc1cscn1", "reaction_energy": 5, "barrier": 77, "error": 1, "type": "loss of ammonia"}, {"product": "N=C=NCSCN", "reaction_energy": 26, "barrier": 101, "error": 1}]}

* * *

{"reactant": "C#C[C@@]1(S)/C(=C\\N)[C@@]1(F)Br", "reactions_kcal_mol": [{"product": "C=C1[C@]2(S)[C@](F)(Br)[C@]12C=N", "reaction_energy": -9, "barrier": 41, "error": 1}, {"product": "C#CC1=C(C=N)C1(F)Br.S", "reaction_energy": 22, "barrier": 45, "error": 1, "type": "loss of hydrogen sulfide"}, {"product": "C=C1S[C@@]12/C(=C\\N)[C@@]2(F)Br", "reaction_energy": -7, "barrier": 61, "error": 1}]}

* * *

{"reactant": "C1=C2POCC12", "reactions_kcal_mol": [{"product": "C1#[PH]OCC=C1", "reaction_energy": 11, "barrier": 14, "error": 2, "type": "ring opening"}, {"product": "C1=CCOP=C1", "reaction_energy": -51, "barrier": 36, "error": 1}, {"product": "C=O.P=C1C=C1", "reaction_energy": 33, "barrier": 54, "error": 1, "type": "retro-[4+2] cycloaddition"}, {"product": "O=CC1CC1=P", "reaction_energy": -13, "barrier": 55, "error": 1}, {"product": "C1=C2CCOP12", "reaction_energy": -18, "barrier": 62, "error": 2}]}

* * *

{"reactant": "O=CC(=S)OCCS", "reactions_kcal_mol": [{"product": "O=CC1(S)OCCS1", "reaction_energy": -4, "barrier": 34, "error": 1}, {"product": "O=CC(=S)SCCO", "reaction_energy": -3, "barrier": 49, "error": 1}]}

* * *

{"reactant": "C=C=C(CBr)C1CO1", "reactions_kcal_mol": [{"product": "Br.C#CC(=C)C1CO1", "reaction_energy": 20, "barrier": 46, "error": 1, "type": "loss of hydrogen bromide"}, {"product": "C=C=C(CBr)CC=O", "reaction_energy": -22, "barrier": 53, "error": 2}, {"product": "C=C1OCC=C1CBr", "reaction_energy": -41, "barrier": 53, "error": 2, "type": "[1,3] shift of a group"}, {"product": "C=C1COC=C1CBr", "reaction_energy": -39, "barrier": 57, "error": 1, "type": "[1,3] shift of a group"}, {"product": "O=CCCC#CCBr", "reaction_energy": -20, "barrier": 58, "error": 1}, {"product": "C=C=C(CBr)C(C)=O", "reaction_energy": -31, "barrier": 62, "error": 2}, {"product": "C#C/C(=C/CO)CBr", "reaction_energy": -9, "barrier": 68, "error": 1}, {"product": "C#C/C(=C/OC)CBr", "reaction_energy": -4, "barrier": 79, "error": 1}]}

* * *

{"reactant": "NCC[C@@H]1N=C[C@H]1S", "reactions_kcal_mol": [{"product": "NCC/C=N/C=C/S", "reaction_energy": -7, "barrier": 29, "error": 1, "type": "ring opening"}, {"product": "NCC/C=N\\C=C/S", "reaction_energy": -7, "barrier": 46, "error": 1, "type": "ring opening"}]}